Lowest calculated barriers found (gas phase, no zero-point energy; products apart; closed-shell steps only; machine-learned potential)

reaction, barrier, reaction energy (kcal/mol)
C[C@@]12C[C@@H]([C@@H]1F)[C@@]2(N)O >> CC1=CC(C(N)=O)C1.F  34.7 ± 0.6  -25.7 ± 0.6
CSB1NC1(O)C(=O)F >> CSB(F)NC(O)=C=O  23.3 ± 0.6  -34.2 ± 0.6
CSB1NC1(O)C(=O)F >> CSB(N)C(=O)C(=O)F  30.3 ± 0.6  -29.9 ± 0.6
CSB1NC1(O)C(=O)F >> CS/B=[NH+]\C(O)=C(/[O-])F  47.9 ± 0.6  +33.1 ± 2.1
CSB1NC1(O)C(=O)F >> CSB1N=C1C(=O)F.O  53.7 ± 0.6  +21.2 ± 0.7
C[O+]1[BH2-]C(CCF)C(=O)C1 >> B/C(CCF)=C(\O)COC  58.5 ± 0.7  +15.9 ± 0.7
C[O+]1[BH2-]C(CCF)C(=O)C1 >> C=CC1[BH2-][O+](C)CC1=O.F  63.7 ± 0.7  +13.6 ± 0.7
C[O+]1[BH2-]C(CCF)C(=O)C1 >> COBC(CCF)C(C)=O  67.6 ± 0.7  -41.7 ± 0.7
C[O+]1[BH2-]C(CCF)C(=O)C1 >> C=[O+][BH2-]C(CCF)C(=C)O  68.4 ± 0.7  +17.1 ± 0.7
C[O+]1[BH2-]C(CCF)C(=O)C1 >> C[O+](C)[BH2-]C(=C=O)CCF  82.6 ± 0.7  +14.6 ± 0.7